Lowest calculated barriers found (gas phase, no zero-point energy; products apart, ions in contact; closed-shell steps only; from a machine-learned potential)

Start: C=C(N)C(C)(CF)C(=O)F

| product | reaction energy (kJ/mol) | barrier (kJ/mol) |
|---|---|---|
| CC(=N)C(C)(CF)C(=O)F | -12 ± 3 | 278 ± 3 |
| C[C@@]1(CF)C(=N)C[C@]1(O)F | 69 ± 3 | 279 ± 3 |
| C/C(CF)=C(/O)F.C=C=N | 209 ± 3 | 280 ± 3 |
| C[C@@]1(CF)C(=N)C[C@@]1(O)F | 63 ± 3 | 290 ± 3 |
| [CH-]=C([NH3+])C(C)(CF)C(=O)F | 276 ± 3 | 306 ± 3 |

Start: C=C(SS)C(O)CCC

| product | reaction energy (kJ/mol) | barrier (kJ/mol) |
|---|---|---|
| CCCC(O)C(C)=S=S | -3 ± 3 | 231 ± 9 |
| CCC[C@@H]1O[C@@]1(C)SS | 28 ± 3 | 273 ± 3 |
| C=C(/C=C/CC)SS.O | 40 ± 3 | 304 ± 3 |
| C=C(/C=C\CC)SS.O | 49 ± 3 | 305 ± 3 |
| C=C(C=O)SS.CCC | 49 ± 3 | 374 ± 3 |

Start: [O-]/C(O)=N/Cc1ccc(F)cc1

| product | reaction energy (kJ/mol) | barrier (kJ/mol) |
|---|---|---|
| O.O=C=NCc1[c-]cc(F)cc1 | 129 ± 4 | 139 ± 4 |
| O.O=[C-]/N=C\c1ccc(F)cc1 | 88 ± 4 | 140 ± 4 |
| O=C=NCC1=C[CH-]C(F)=CC1O | 135 ± 4 | 165 ± 4 |
| O=C=NCC1(O)C=C[C-](F)C=C1 | 153 ± 4 | 167 ± 4 |

Start: CC1(C)SCCCC1=N

| product | reaction energy (kJ/mol) | barrier (kJ/mol) |
|---|---|---|
| CC(C)=C(N)CCC=S | 96 ± 3 | 240 ± 3 |
| CC1(C)SCCC=C1N | 17 ± 3 | 282 ± 3 |
| CCCSC(C)(C)C#N | 20 ± 3 | 426 ± 3 |

Start: C=C(C)C(C)C(F)(F)C(C)C

| product | reaction energy (kJ/mol) | barrier (kJ/mol) |
|---|---|---|
| C=C(C)/C(C)=C(/F)C(C)C.F | 81 ± 3 | 265 ± 3 |
| CC1C(C)(C)C(C)(C)C1(F)F | -1 ± 3 | 281 ± 9 |
| CC(C)=C(F)F.CC=C(C)C | 125 ± 3 | 282 ± 3 |
| C.C#CC(C)C(F)(F)C(C)C | 138 ± 3 | 502 ± 3 |

Start: CC1=C2PC(O)=C(N)C12

| product | reaction energy (kJ/mol) | barrier (kJ/mol) |
|---|---|---|
| CC1=C=[PH]=C(O)C(N)=C1 | -29 ± 3 | 35 ± 3 |
| CC1=C=PC(O)C(N)=C1 | -39 ± 3 | 156 ± 3 |
| C[C@@]12[C@H]3[C@@H]1P=C(O)[C@]32N | -56 ± 3 | 193 ± 3 |
| CC1=C(P)C1C(N)=C=O | 41 ± 3 | 328 ± 3 |